Lowest calculated barriers found (gas phase, electronic energies; products apart; ±2 kJ/mol)

{"reactant": "C/C(O)=C(\\N)C(C)Br", "reactions_kj_mol": [{"product": "Br.C/C=C(/N)C(C)=O", "barrier": 69, "reaction_energy": 35, "type": "loss of hydrogen bromide"}, {"product": "CC(=O)[C@@H](N)[C@H](C)Br", "barrier": 236, "reaction_energy": -37, "type": "[1,3] hydrogen shift"}, {"product": "C.CC(=O)/C(N)=C\\Br", "barrier": 312, "reaction_energy": 49, "type": "loss of methane"}, {"product": "C=C=C(N)C(C)Br.O", "barrier": 353, "reaction_energy": 117, "type": "loss of water"}, {"product": "CC(=O)C(=N)C(C)Br.[H][H]", "barrier": 408, "reaction_energy": 84, "type": "loss of hydrogen"}]}